Calculated barriers for different R in [R]NC(CCO)C(=O)O (loss of carbon dioxide) (gas phase, electronic energies; products apart; closed-shell steps only; lowest routes found; from a machine-learned potential, ±3 kJ/mol)

R = isopropenyl: C=C(C)NC(CCO)C(=O)O → C=C(C)NCCCO.O=C=O

| R | barrier (kJ/mol) | reaction energy (kJ/mol) |
|---|---|---|
| isopropyl | 326 | -9 |
| dimethylphosphino | 335 | -17 |
| chloro | 340 | -19 |
| isopropenyl | 343 | -9 |
| H | 348 | -13 |
| trifluoromethoxy | 360 | -32 |